Calculated reactions, lowest barriers found (electronic energies, gas phase; relative to the pair in contact; products in contact; closed-shell steps only)

reactant: C=C[O-].CC(=O)CCO
product: C=C([O-])CCO.C=CO
barrier: 38 ± 2 kJ/mol
reaction energy: 15 ± 2 kJ/mol

reactant: C=C[O-].CC(=O)CCO
product: C/C([O-])=C/CO.C=CO
barrier: 44 ± 2 kJ/mol
reaction energy: 26 ± 2 kJ/mol

reactant: C=C[O-].CC#CCO
product: CC#CC[O-].CC=O
barrier: 44 ± 1 kJ/mol
reaction energy: 37 ± 1 kJ/mol

reactant: C=C[O-].CC#CCO
product: C=CO/C(C)=[C-]\CO
barrier: 86 ± 1 kJ/mol
reaction energy: 63 ± 1 kJ/mol

reactant: C=C[O-].CC#CCO
product: C=CO/C(=[C-]\C)CO
barrier: 90 ± 2 kJ/mol
reaction energy: 59 ± 2 kJ/mol

reactant: C=C[O-].CC#CCO
product: CC=O.C[C-]=C=CO
barrier: 146 ± 1 kJ/mol
reaction energy: 103 ± 2 kJ/mol

reactant: C=C[O-].CC#CCO
product: C=COCO.[C-]#CC
barrier: 252 ± 1 kJ/mol
reaction energy: 155 ± 2 kJ/mol

reactant: CC#[O+].OCCc1ccccc1
product: CC1=[O+][C@@H]2C=C[C@H]1C(CCO)=C2
barrier: 56 ± 2 kJ/mol
reaction energy: 5 ± 2 kJ/mol

reactant: CC#[O+].OCCc1ccccc1
product: CC1=[O+][C@@H]2C=C[C@H]1C=C2CCO
barrier: 59 ± 2 kJ/mol
reaction energy: 11 ± 2 kJ/mol

reactant: CC(=O)OCO.[NH4+]
product: CC(=[OH+])OCO.N
barrier: 45 ± 2 kJ/mol
reaction energy: 35 ± 2 kJ/mol

reactant: CC(=O)OCO.[NH4+]
product: CC([NH3+])=O.OCO
barrier: 167 ± 2 kJ/mol
reaction energy: 67 ± 2 kJ/mol

reactant: CC(=O)NCO.[NH4+]
product: C/C(O)=[NH+]/CO.N
barrier: 20 ± 2 kJ/mol
reaction energy: 0 ± 2 kJ/mol

reactant: OCc1ccco1.[N-]=[N+]=[N-]
product: OC[C@@]12N=N[N-][C@@H]1C=CO2
barrier: 162 ± 3 kJ/mol
reaction energy: 41 ± 3 kJ/mol

reactant: OCc1ccco1.[N-]=[N+]=[N-]
product: OCC1=C[C@@H]2N=N[N-][C@@H]2O1
barrier: 176 ± 3 kJ/mol
reaction energy: 64 ± 3 kJ/mol

reactant: OCc1ccco1.[N-]=[N+]=[N-]
product: [N-]=N/N=C(\C=C/C=O)CO
barrier: 227 ± 3 kJ/mol
reaction energy: 58 ± 3 kJ/mol

reactant: OCc1ccco1.[N-]=[N+]=[N-]
product: [N-]=[N+]=NCc1ccco1.[OH-]
barrier: 228 ± 3 kJ/mol
reaction energy: 174 ± 3 kJ/mol

reactant: OCc1ccco1.[N-]=[N+]=[N-]
product: [N-]=N/N=C\C=C/C(=O)CO
barrier: 250 ± 3 kJ/mol
reaction energy: 46 ± 3 kJ/mol

reactant: OCc1ccco1.[N-]=[N+]=[N-]
product: N#N.[NH-]OCc1ccco1
barrier: 295 ± 4 kJ/mol
reaction energy: 156 ± 3 kJ/mol

reactant: OCC1CC1.[N-]=[N+]=[N-]
product: [N-]=[N+]1CCC(CO)[N-]1
barrier: 320 ± 9 kJ/mol
reaction energy: 124 ± 3 kJ/mol

reactant: OCC1CC1.[N-]=[N+]=[N-]
product: CCC(C[O-])N=[N+]=[N-]
barrier: 324 ± 9 kJ/mol
reaction energy: 72 ± 2 kJ/mol

reactant: Nc1ccc(CO)cc1.[N-]=[N+]=[N-]
product: NC1=CC=C(CO)[C@@H]2[N-]N=N[C@H]12
barrier: 161 ± 4 kJ/mol
reaction energy: 105 ± 4 kJ/mol

reactant: Nc1ccc(CO)cc1.[N-]=[N+]=[N-]
product: NC1=C[C@@H]2[N-]N=N[C@]2(CO)C=C1
barrier: 189 ± 4 kJ/mol
reaction energy: 134 ± 4 kJ/mol

reactant: Nc1ccc(CO)cc1.[N-]=[N+]=[N-]
product: N[C@@]12C=CC(CO)=C[C@@H]1N=N[N-]2
barrier: 206 ± 4 kJ/mol
reaction energy: 149 ± 4 kJ/mol

reactant: Nc1ccc(CO)cc1.[N-]=[N+]=[N-]
product: N[C@@]12C=CC(CO)=C[C@@H]1[N-]N=N2
barrier: 212 ± 4 kJ/mol
reaction energy: 149 ± 4 kJ/mol

reactant: Nc1ccc(CO)cc1.[N-]=[N+]=[N-]
product: [N-]=[N+]=NCc1ccc(N)cc1.[OH-]
barrier: 336 ± 4 kJ/mol
reaction energy: 161 ± 4 kJ/mol

reactant: Nc1ccc(CO)cc1.[N-]=[N+]=[N-]
product: Nc1cc[c-]cc1.[N-]=[N+]=NCO
barrier: 456 ± 4 kJ/mol
reaction energy: 312 ± 4 kJ/mol

reactant: CC(=O)CO.[N-]=[N+]=[N-]
product: CC1(CO)[N-]N=NO1
barrier: 117 ± 2 kJ/mol
reaction energy: 109 ± 3 kJ/mol

reactant: CC(=O)CO.[N-]=[N+]=[N-]
product: N#N.[O-]C1(CO)CN1
barrier: 216 ± 3 kJ/mol
reaction energy: -56 ± 2 kJ/mol

reactant: CC(=O)CO.[N-]=[N+]=[N-]
product: CC1(CO)[N-]O1.N#N
barrier: 222 ± 2 kJ/mol
reaction energy: 101 ± 2 kJ/mol

reactant: CC(=O)CO.[N-]=[N+]=[N-]
product: CC(=O)CO[NH-].N#N
barrier: 287 ± 3 kJ/mol
reaction energy: 149 ± 2 kJ/mol

reactant: CCO.[Br-]
product: CCBr.[OH-]
barrier: 216 ± 1 kJ/mol
reaction energy: 205 ± 1 kJ/mol

reactant: CC(C)(C)CO.[Br-]
product: CC(C)(C)CBr.[OH-]
barrier: 371 ± 2 kJ/mol
reaction energy: 215 ± 2 kJ/mol

reactant: CC(=O)NCO.[Br-]
product: C/C(O)=N/CO.[Br-]
barrier: 219 ± 2 kJ/mol
reaction energy: 56 ± 2 kJ/mol